Calculated relative energies of isomers, eV (electronic energies, gas phase; best shapes found; machine-learned potential, ±0.02 eV)

| isomer | energy |
|---|---|
| CC/N=C(\C)C(=O)NCO | 0.00 |
| C/C=N\C(C)C(=O)NCO | 0.10 |
| CCN1OCNC(=O)C1C | 1.40 |
| CCN1OCN=C(O)C1C | 1.74 |
| C=NC(=O)C(C)N(O)CC | 2.40 |
| C/C=N/OCN/C(O)=C\C | 2.40 |
| CCN1OCNC(O)=C1C | 2.61 |

| isomer | energy |
|---|---|
| C=NCCOCN | 0.00 |
| CN1CCOCN1 | 0.24 |
| C=NN(C)CCO | 0.49 |
| C=CN(C)NCO | 0.64 |

| isomer | energy |
|---|---|
| N=C1CCCC1 | 0.00 |
| C1=NCCCC1 | 0.20 |
| NC1C=CCC1 | 0.34 |
| C1C[C@H]2N[C@H]2C1 | 0.73 |
| N[C@@H]1[C@@H]2CC[C@H]12 | 1.60 |

| isomer | energy |
|---|---|
| O=C1C=C(Cl)SC1S | 0.00 |
| O/C(C=S)=C/C(=S)Cl | 0.84 |
| O=C(C=S)/C=C(/S)Cl | 1.08 |
| O=C=C(S)/C=C(\S)Cl | 1.09 |
| O=C1[C@H](C(=S)Cl)[C@H]1S | 1.79 |

| isomer | energy |
|---|---|
| CSC1=CC(C)CCO1 | 0.00 |
| CS/C=C1/OCCC1C | 0.08 |
| CC(=C=S)C(C)CCO | 0.63 |
| CSC#CC(C)CCO | 1.24 |
| CS[C][C@H]1OCC[C@H]1C | 2.13 |

| isomer | energy |
|---|---|
| C/C(O)=C/C(N)=N/N | 0.00 |
| CC(=O)/C=C(/N)NN | 0.02 |
| CC(=O)CC(=N)NN | 0.27 |